Partners for CC(=O)C/C=C\CCl: lowest computed barriers found (gas phase, no zero-point energy; relative to separate molecules; ±4 kJ/mol)

| partner | products | barrier (kJ/mol) | reaction energy (kJ/mol) |
|---|---|---|---|
| hydrazine | CC(O)(C/C=C\CCl)NN | 125 | -58 |
| phenol | CC(=O)C[C@@H]1[C@H](CCl)[C@H]2C=C[C@]1(O)C=C2 | 137 | 14 |
| ethanol | CCOC(C)(O)C/C=C\CCl | 140 | -54 |
| furan | CC(=O)C[C@@H](/C=C/Cl)[C@@H]1CC=CO1 | 170 | -38 |
| acetic acid | CC(=O)CC(CCCl)OC(C)=O | 217 | -77 |